Isomers, calculated energies in eV (gas phase, electronic energies; best shapes found; ±0.02 eV)

| isomer | energy |
|---|---|
| CC1=NCCC1O | 0.00 |
| C=C1NCCC1O | 0.28 |
| C=C(C=O)NCC | 0.34 |
| C=CC(O)C(C)=N | 0.56 |
| C[C@@]12NCC[C@@H]1O2 | 0.57 |
| O[C@@H]1CCN2C[C@@H]12 | 0.95 |

---

| isomer | energy |
|---|---|
| CC[C@@H]1CC[C@H](O)C=C1C | 0.00 |
| CCC(CC)/C(C)=C\C=O | 0.39 |
| CCC(CC)C(C)=C=CO | 1.38 |

---

| isomer | energy |
|---|---|
| CC1(C)C=C=CC(=O)CC1 | 0.00 |
| CCC(C)(C)C#CC=C=O | 0.42 |
| CCC(C)(C)C#CC#CO | 1.61 |

---

| isomer | energy |
|---|---|
| C=C1C(=O)OCOC1(C)Cl | 0.00 |
| C=C1C(=O)[C@@H](O)O[C@]1(C)Cl | 0.31 |
| C=C1[C@@](C)(Cl)O[C@]1(O)C=O | 1.16 |
| C=C1[C@@](C)(Cl)O[C@@H]2O[C@]12O | 1.24 |